Computed reactions, easiest found (electronic energies, gas phase; relative to the pair in contact; products in contact; closed-shell steps only; from a machine-learned potential)

From C#CC=O.CC#[O+]

| product | reaction energy (kJ/mol) | barrier (kJ/mol) |
|---|---|---|
| CC(=[OH+])C=C=C=O | -125 ± 1 | 57 ± 1 |

From C=O.[N-]=[N+]=[N-]

| product | reaction energy (kJ/mol) | barrier (kJ/mol) |
|---|---|---|
| N=N/N=C/[O-] | -54 ± 2 | 165 ± 1 |
| [N-]=[NH+]/N=C/[O-] | +67 ± 2 | 246 ± 2 |

From Cc1ccc(C=O)cc1.[N-]=[N+]=[N-]

| product | reaction energy (kJ/mol) | barrier (kJ/mol) |
|---|---|---|
| CC1=CC=C(C=O)[C@H]2N=N[N-][C@@H]12 | +121 ± 4 | 155 ± 4 |
| C[C@]12C=CC(C=O)=C[C@H]1N=N[N-]2 | +116 ± 4 | 157 ± 4 |
| CC1=C[C@H]2[N-][C@@]2(C=O)C=C1.N#N | +84 ± 4 | 253 ± 4 |
| CC1=CC=C(C=O)[C@H]2[N-][C@@H]12.N#N | +69 ± 4 | 258 ± 4 |
| C[C@]12C=CC(C=O)=C[C@H]1[N-]2.N#N | +66 ± 4 | 273 ± 4 |
| Cc1ccc(N=[N+]=[N-])cc1.[CH-]=O | +303 ± 4 | 334 ± 4 |

From O=CBr.[BH4-]

| product | reaction energy (kJ/mol) | barrier (kJ/mol) |
|---|---|---|
| B.C=O.[Br-] | -29 ± 2 | 26 ± 1 |
| BO[CH-]Br.[H][H] | +104 ± 1 | 292 ± 9 |

From O=CF.[Br-]

| product | reaction energy (kJ/mol) | barrier (kJ/mol) |
|---|---|---|
| F.[Br-].[C-]#[O+] | -20 ± 1 | 166 ± 1 |

From C=O.[Br-]

| product | reaction energy (kJ/mol) | barrier (kJ/mol) |
|---|---|---|
| [Br-].[C-]#[O+].[H][H] | +48 ± 1 | 309 ± 2 |

From O=C[SiH3].[Br-]

| product | reaction energy (kJ/mol) | barrier (kJ/mol) |
|---|---|---|
| Br.[C-]#[O+].[SiH3-] | +199 ± 1 | 227 ± 1 |

From O=CC1CCC1.[Br-]

| product | reaction energy (kJ/mol) | barrier (kJ/mol) |
|---|---|---|
| [O-]/C=C\CCCBr | +100 ± 2 | 244 ± 9 |
| C1CCC1.[Br-].[C-]#[O+] | +23 ± 2 | 341 ± 2 |

From C=C(C)C=O.[Cl-]

| product | reaction energy (kJ/mol) | barrier (kJ/mol) |
|---|---|---|
| C=C(Cl)C(C)[O-] | +186 ± 2 | 338 ± 2 |
| C=C=C[O-].CCl | +265 ± 2 | 442 ± 2 |

From O=C[SiH3].[Cl-]

| product | reaction energy (kJ/mol) | barrier (kJ/mol) |
|---|---|---|
| OC([SiH2-])Cl | +137 ± 1 | 232 ± 1 |

From CC(=O)NC=O.[Cl-]

| product | reaction energy (kJ/mol) | barrier (kJ/mol) |
|---|---|---|
| C/C(O)=N\C=O.[Cl-] | +65 ± 2 | 109 ± 2 |

From O=CC(=O)O.[Cl-]

| product | reaction energy (kJ/mol) | barrier (kJ/mol) |
|---|---|---|
| O=C(Cl)C([O-])O | +103 ± 2 | 148 ± 2 |
| O=[C-]C(O)(O)Cl | +243 ± 2 | 281 ± 2 |